Isomers, calculated energies in eV (gas phase, no zero-point energy; best shapes found)

CS[Si@H]1CC[C@H](Cl)CO1 < CS[Si@@H]1CC[C@H](Cl)CO1 < CS[SiH2]CCC(Cl)C=O < CS[SiH2][C@H]1C[C@H](Cl)CO1
0.00, 0.05 ± 0.03, 1.86 ± 0.03, 2.02 ± 0.03

---

C/C=C1/CCC(N)=N1 < C/C=C1/CCC(=N)N1 < CCC1=NC(N)=CC1 < C=CC1=NC(N)CC1 < C/C=C1/CC=C(N)N1 < C/C=C(/CC)N=C=N
0.00, 0.07 ± 0.02, 0.24 ± 0.03, 0.48 ± 0.02, 0.61 ± 0.03, 0.85 ± 0.02

---

CC(=O)/C(C)=C1\NCC1C < C/C(O)=C(\C)C1=NCC1C < CCCN=C=C(C)C(C)=O < CC(=O)[C@H](C)C1=NC[C@H]1C < C=NC(=C/C)/C(C)=C(/C)O
0.00, 0.18 ± 0.03, 0.20 ± 0.03, 0.23 ± 0.03, 0.51 ± 0.03

---

CC1=CCC(C)=CC1 < CC1=CCC(C)C=C1 < CC1=CC(C)(C)C=C1 < C=C1CC=C(C)CC1 < CC1=CC[C@]2(C)C[C@H]12 < C=C/C(C)=C\C(=C)C
0.00, 0.11 ± 0.01, 0.16 ± 0.01, 0.17 ± 0.01, 0.54 ± 0.01, 0.94 ± 0.01